Lowest calculated barriers found (gas phase, no zero-point energy; reactants and products apart; machine-learned potential)

Start: C=CC(=C)C.COC(=O)OCO
1. COC1(OCO)CC=C(C)CO1; reaction energy -10 ± 2 kJ/mol, Ea = 205 ± 2 kJ/mol  ([4+2] cycloaddition)
2. C=CC(=C)CC(O)(OC)OCO; reaction energy +35 ± 2 kJ/mol, Ea = 207 ± 2 kJ/mol  (addition)
3. C=CC(C)(C)C(O)OC(=O)OC; reaction energy -99 ± 2 kJ/mol, Ea = 255 ± 9 kJ/mol  (addition)
4. C=CC(C)COCOC(=O)OC; reaction energy -27 ± 2 kJ/mol, Ea = 261 ± 2 kJ/mol  (addition)
5. C=CC(=C)COC(OC)OCO; reaction energy +94 ± 2 kJ/mol, Ea = 303 ± 2 kJ/mol  (addition)

Start: C#CC(S)C(=C)F
1. C#C[C@@H]1S[C@@]1(C)F; reaction energy -28 ± 2 kJ/mol, Ea = 221 ± 2 kJ/mol
2. C=C(F)C1SC1=C; reaction energy -52 ± 2 kJ/mol, Ea = 264 ± 2 kJ/mol
3. C#CC(S)=C=C.F; reaction energy +96 ± 2 kJ/mol, Ea = 308 ± 2 kJ/mol  (loss of hydrogen fluoride)
4. FC1=CCC(S)=C1; reaction energy -156 ± 2 kJ/mol, Ea = 328 ± 2 kJ/mol
5. C#CF.C=C=CS; reaction energy +223 ± 2 kJ/mol, Ea = 354 ± 2 kJ/mol

Start: C[BH-](C)[P+](C)(C)C=N
1. C=N.CB(C)P(C)C; reaction energy +62 ± 2 kJ/mol, Ea = 202 ± 2 kJ/mol
2. C=N.CBCP(C)C; reaction energy +96 ± 2 kJ/mol, Ea = 361 ± 2 kJ/mol
3. C.C[BH-](C)P(C)C#[NH+]; reaction energy +155 ± 2 kJ/mol, Ea = 396 ± 9 kJ/mol  (loss of methane)

Start: O[C@@]12N[C@H]1C2=C=S
1. N=C(O)C=C=C=S; reaction energy -274 ± 2 kJ/mol, Ea = 48 ± 2 kJ/mol
2. N=CC(O)=C=C=S; reaction energy -269 ± 2 kJ/mol, Ea = 74 ± 2 kJ/mol

Start: C=C(CC(C)(C)C)OC(N)Cl
1. C=C(CC(C)(C)C)OC=N.Cl; reaction energy +59 ± 3 kJ/mol, Ea = 93 ± 3 kJ/mol  (loss of hydrogen chloride)
2. CC(=O)CC(C)(C)C.N=CCl; reaction energy +17 ± 3 kJ/mol, Ea = 167 ± 3 kJ/mol
3. C=C(O)CC(C)(C)C.N=CCl; reaction energy +64 ± 3 kJ/mol, Ea = 226 ± 3 kJ/mol
4. C=C(C)C.C=C(C)OC(N)Cl; reaction energy +109 ± 3 kJ/mol, Ea = 275 ± 3 kJ/mol
5. C=C=CC(C)(C)C.NC(O)Cl; reaction energy +125 ± 3 kJ/mol, Ea = 349 ± 3 kJ/mol

Start: C=P.CCOC(=O)OC
1. CCOPCC(=O)OC; reaction energy -123 ± 3 kJ/mol, Ea = 167 ± 3 kJ/mol
2. CCOC(=O)CPOC; reaction energy -127 ± 3 kJ/mol, Ea = 169 ± 3 kJ/mol
3. C=POC(OC)OCC; reaction energy -21 ± 3 kJ/mol, Ea = 210 ± 3 kJ/mol  (addition)
4. CCOC(=O)PCOC; reaction energy -36 ± 3 kJ/mol, Ea = 221 ± 3 kJ/mol
5. C=POC.CCOC=O; reaction energy -20 ± 3 kJ/mol, Ea = 240 ± 3 kJ/mol
6. C=POCC.COC=O; reaction energy -29 ± 3 kJ/mol, Ea = 241 ± 3 kJ/mol
7. CCOC(=O)OCCP; reaction energy -113 ± 3 kJ/mol, Ea = 283 ± 3 kJ/mol  (addition)
8. CCOC(=O)OPCC; reaction energy -177 ± 3 kJ/mol, Ea = 299 ± 3 kJ/mol
9. COC(=O)OC(C)PC; reaction energy -117 ± 3 kJ/mol, Ea = 314 ± 3 kJ/mol  (addition)